Calculated reactions, lowest barriers found (gas phase, no zero-point energy; products in contact; machine-learned potential, ±0.6 kcal/mol)

{"reactant": "CN(C)C(=O)CC(=O)[O-]", "reactions_kcal_mol": [{"product": "CN(C)C(=O)/C=C(\\[O-])O", "reaction_energy": 12.6, "barrier": 46.2, "type": "[1,3] hydrogen shift"}, {"product": "CN1CC([O-])(O)CC1=O", "reaction_energy": 18.2, "barrier": 47.3}, {"product": "CN(C)C(=O)/C=C(/[O-])O", "reaction_energy": 2.1, "barrier": 50.0, "type": "[1,3] hydrogen shift"}, {"product": "C=C([O-])OC(=O)N(C)C", "reaction_energy": 26.7, "barrier": 50.5, "type": "[1,3] shift of a group"}, {"product": "CN(C)/C(O)=C\\C(=O)[O-]", "reaction_energy": 29.8, "barrier": 66.9, "type": "[1,3] hydrogen shift"}, {"product": "CN(C)C1(O)C=C([O-])O1", "reaction_energy": 49.1, "barrier": 72.7}, {"product": "C/N=C(\\[O-])CC(=O)OC", "reaction_energy": 21.2, "barrier": 77.1, "type": "[1,5] shift of a group"}]}

{"reactant": "O=C([O-])CC(=O)C(F)F", "reactions_kcal_mol": [{"product": "C=C([O-])C(F)F.O=C=O", "reaction_energy": 10.2, "barrier": 15.1, "type": "dissociation"}, {"product": "O=C(O)CC([O-])=C(F)F", "reaction_energy": 24.0, "barrier": 24.7, "type": "[1,5] hydrogen shift"}, {"product": "C=C([O-])OC(=O)C(F)F", "reaction_energy": 21.1, "barrier": 33.5, "type": "[1,3] shift of a group"}, {"product": "C=C=O.O=C([O-])C(F)F", "reaction_energy": 23.4, "barrier": 36.1, "type": "loss of ketene"}, {"product": "O=C1C[C@]([O-])(F)[C@H](F)O1", "reaction_energy": 3.1, "barrier": 36.6}, {"product": "[O-]C1=CC(O)(C(F)F)O1", "reaction_energy": 32.8, "barrier": 59.9}]}

{"reactant": "O=C([O-])CC(=O)Oc1ccccc1", "reactions_kcal_mol": [{"product": "C=C([O-])Oc1ccccc1.O=C=O", "reaction_energy": 17.1, "barrier": 17.9, "type": "dissociation"}, {"product": "O=C1CC(=O)O1.[O-]c1ccccc1", "reaction_energy": 26.4, "barrier": 27.1}, {"product": "O=C(/C=C(/[O-])O)Oc1ccccc1", "reaction_energy": -2.9, "barrier": 43.1, "type": "[1,3] hydrogen shift"}, {"product": "C=C=O.O=C([O-])Oc1ccccc1", "reaction_energy": 23.9, "barrier": 46.9, "type": "loss of ketene"}]}

{"reactant": "O=C([O-])CC(=O)F", "reactions_kcal_mol": [{"product": "C=C([O-])F.O=C=O", "reaction_energy": 15.7, "barrier": 16.0, "type": "dissociation"}, {"product": "F.O=C1C=C([O-])O1", "reaction_energy": 14.5, "barrier": 33.0, "type": "loss of hydrogen fluoride"}, {"product": "O=C(F)/C=C(/[O-])O", "reaction_energy": -1.0, "barrier": 38.7, "type": "[1,3] hydrogen shift"}, {"product": "C=C=O.O=C([O-])F", "reaction_energy": 18.0, "barrier": 41.8, "type": "loss of ketene"}, {"product": "F.O=C=CC(=O)[O-]", "reaction_energy": 20.2, "barrier": 48.2, "type": "loss of hydrogen fluoride"}]}